Easiest reactions found, calculated (gas phase, electronic energies; products apart; from a machine-learned potential)

NBCC=O

| product | reaction energy (kJ/mol) | barrier (kJ/mol) |
|---|---|---|
| C=COBN | -62 ± 2 | 141 ± 2 |
| B=N.C=CO | 189 ± 2 | 204 ± 2 |
| NC1CBO1 | 58 ± 1 | 207 ± 2 |
| NB/C=C\O | 19 ± 2 | 247 ± 2 |
| NB1CCO1 | -80 ± 2 | 262 ± 2 |


C#C/C(=C/C)C(C)CN

| product | reaction energy (kJ/mol) | barrier (kJ/mol) |
|---|---|---|
| C#C/C(=C\C)CC.C=N | 90 ± 3 | 214 ± 3 |
| C#C/C(=C/C)C(=C)C.N | 55 ± 3 | 315 ± 3 |
| C#C/C(=C/C)CC.C=N | 97 ± 3 | 429 ± 3 |


C=CC(C)(C)C1=CC1

| product | reaction energy (kJ/mol) | barrier (kJ/mol) |
|---|---|---|
| CC1C(C)(C)C12C=C2 | 61 ± 1 | 217 ± 1 |
| CC1(C)[C@H]2C[C@@H]3C[C@@]321 | 61 ± 1 | 244 ± 2 |